Isomers, calculated energies in kcal/mol (electronic energies, gas phase; best shapes found; ±0.6 kcal/mol)

NC[C@@]12CC(=O)N[C@@H]1S2 < NCC1=CC(=O)NC1S < NCC1=C(S)NC(=O)C1 < NCC1(S)C=NC(=O)C1 < NC[C@@]12CC(O)=N[C@@H]1S2 < NCC1(C=S)CC(=O)N1 < NC[C@]1(C=C=O)S[C@H]1N
0.0, 2.1, 3.4, 11.4, 12.4, 22.7, 33.2

---

[O-][C@@H]1COC[C@H]1Cl < [O-]C/C=C(\Cl)CO < [O-]C[C@@H](Cl)[C@H]1CO1 < [O-]C[C@@H]1OC[C@H]1Cl < OC[C-](Cl)C1CO1 < OCC(Cl)[C-]1CO1
0.0, 18.8, 22.6, 24.2, 39.0, 43.9

---

CN[C@@]1(C)C[C@H](C)C(O)=N1 < C=C(C)C(O)/N=C(/C)NC < C/N=C(/C)N1C(O)C1(C)C
0.0, 26.4, 35.3

---

C=CC1(C)CCOC1=N < C=CC(C)(C#N)CCO < C=CC(C)(C=N)CC=O
0.0, 6.1, 14.8